Lowest calculated barriers found (gas phase, no zero-point energy; products apart; machine-learned potential, ±0.6 kcal/mol)

reaction, barrier, reaction energy (kcal/mol)
O=C1C=C=NCC1[SiH3]>>C=C[SiH3].N#CC=C=O  19.1  -4.5
O=C1C=C=NCC1[SiH3]>>C#CN=C.O=C=C[SiH3]  56.4  +27.2
O=C1C=C=NCC1[SiH3]>>OC1=C=C=NCC1[SiH3]  64.4  +29.5
O=C1C=C=NCC1[SiH3]>>OC1=C([SiH3])CN=C=C1  71.5  +15.9